Isomers by computed energy, kcal/mol (gas phase, electronic energies; best shapes found; from a machine-learned potential)

C=NOC(F)OC(C)=O  0.0
O=C1CCNOC(F)O1  0.5 ± 0.6
C=NOC(F)OC(=C)O  25.2 ± 0.6

CSC1(C)CSC(=O)CO1  0.0
CS/C(C)=C\SC(=O)CO  8.5 ± 0.7
CSC1(C)CSC(O)=CO1  16.4 ± 0.7
CSC(C)(C=S)OCC=O  31.3 ± 0.7
C=C(OSC)SCC(C)=O  33.1 ± 0.7
CSC(C)(CS)OC=C=O  42.1 ± 0.7

C/N=C(C)\C=C(/C)P  0.0
C=C(/C=C(\C)P)NC  2.9 ± 0.6
C=C(P)/C=C(\C)NC  3.1 ± 0.6
C/N=C1\C[C@@H]1[C@@H](C)P  22.4 ± 0.6

C=C1CC([Si](C)(C)C)O1  0.0
C/C=C1/CC(O)[Si]1(C)C  0.1 ± 0.6
C[Si](C)(C)C1C/C1=C/O  6.3 ± 0.6
C#CCC(O)[Si](C)(C)C  7.9 ± 0.6
C[Si](C)(C)/C=C1/CC1O  10.1 ± 0.6

C=CC1=C(C=C)CC1  0.0
C=C=C1CC/C1=C/C  15.7 ± 0.3
C#CC1=C(CC)CC1  15.8 ± 0.3

O=C(CBr)C1(O)CCCC1=S  0.0
O=C(CBr)C1(O)CCC=C1S  1.0 ± 0.8
CCCC(=S)C(=O)C(=O)CBr  12.4 ± 0.8
O[C@@]12CCC=C1SO[C@H]2CBr  15.7 ± 0.8
O[C@@]12CCC[C@]1(S)O/C2=C\Br  20.7 ± 0.8